Loss of propene, calculated barrier and reaction energy (gas phase, electronic energies; products apart; closed-shell steps only; ±0.6 kcal/mol)

barrier, reaction energy in kcal/mol
C=CC[C@@H]1N[C@@H]1C1CCC1>>C1=NC1C1CCC1.C=CC  56.7  29.1
CCCN=C=C(C)CCl>>C=CC.CC(C#N)CCl  40.1  -4.6
CCCOCC(=N)F>>C=CC.N=C(F)CO  73.9  14.4
C=CCOCCl>>C=CC.O=CCl  43.8  -0.1
CC(=N)OC(C)C>>C=CC.CC(=N)O  66.7  18.0
C#CC[C@@H]1N[C@H]1CC=C>>C#CCC1C=N1.C=CC  55.8  32.6
CC(C)SC(=O)C(C)N>>C=CC.CC(N)C(O)=S  53.4  28.9
CBC#CC(C)C>>C#CBC.C=CC  107.0  29.7
CC(C)SC(=O)C(C)N>>C=CC.CC(N)C(=O)S  69.5  26.8
CC(C)N(C#CCl)C=O>>C=CC.O=CN=C=CCl  54.8  20.1
CC(C)N(C#CCl)C=O>>C=CC.O=CNC#CCl  74.0  25.8
CC[C@@](C)(C(C)C)[C@H](O)F>>C=CC.CC[C@H](C)[C@H](O)F  109.4  21.6